Calculated start, saddle point and product (gas phase, electronic energies; ±4 kJ/mol)

COC(=O)/C=C/c1ccc(Cl)cc1.[Cl-] → CCl.O=C([O-])/C=C/c1ccc(Cl)cc1 (substitution at carbon)

Start (Å)
C 0.04 -0.49 0.65
C 0.78 -0.00 -0.35
C 2.21 -0.39 -0.48
O 2.79 -1.12 0.28
O 2.74 0.20 -1.55
C 4.14 -0.08 -1.80
C -1.38 -0.20 0.90
C -2.14 0.63 0.07
C -3.47 0.89 0.35
C -4.06 0.30 1.46
Cl -5.73 0.62 1.81
C -3.34 -0.53 2.30
C -2.00 -0.77 2.01
H 0.53 -1.16 1.34
H 0.39 0.68 -1.10
H 4.27 -1.15 -1.91
H 4.40 0.46 -2.71
H 4.72 0.27 -0.95
H -1.69 1.09 -0.80
H -4.06 1.53 -0.29
H -3.81 -0.97 3.16
H -1.43 -1.42 2.66
Cl 5.51 1.50 -4.56

Saddle point (Å), 84 kJ/mol above the start
C -0.01 -0.37 0.54
C 0.63 0.16 -0.51
C 2.09 -0.13 -0.77
O 2.71 -0.87 -0.01
O 2.52 0.46 -1.82
C 4.42 0.13 -2.23
C -1.42 -0.17 0.89
C -2.29 0.63 0.14
C -3.61 0.81 0.51
C -4.09 0.17 1.65
Cl -5.75 0.39 2.11
C -3.26 -0.63 2.42
C -1.94 -0.79 2.03
H 0.57 -1.02 1.19
H 0.14 0.82 -1.21
H 4.24 -0.92 -2.35
H 4.29 0.80 -3.05
H 4.72 0.49 -1.27
H -1.92 1.13 -0.75
H -4.28 1.43 -0.08
H -3.65 -1.11 3.30
H -1.28 -1.41 2.63
Cl 6.58 -0.14 -2.85

Product (Å), 19 kJ/mol from the start
C -0.15 -0.14 0.28
C 0.48 0.40 -0.78
C 1.95 0.13 -1.07
O 2.55 -0.64 -0.29
O 2.39 0.72 -2.08
C 5.20 -0.69 -1.43
C -1.55 0.06 0.65
C -2.45 0.85 -0.09
C -3.77 1.00 0.30
C -4.22 0.36 1.45
Cl -5.88 0.55 1.94
C -3.37 -0.43 2.20
C -2.05 -0.58 1.80
H 0.45 -0.78 0.91
H -0.02 1.06 -1.47
H 4.81 -1.70 -1.44
H 4.56 -0.04 -2.01
H 5.29 -0.34 -0.41
H -2.10 1.35 -0.98
H -4.45 1.62 -0.27
H -3.74 -0.93 3.09
H -1.38 -1.20 2.38
Cl 6.85 -0.73 -2.16

Changing bonds at start, saddle and product (Å; atoms numbered as listed): O5–C6 1.45, 1.97, 3.21; C6–Cl23 3.46, 2.27, 1.81